Isomers by computed energy, kJ/mol (electronic energies, gas phase; best shapes found; machine-learned potential, ±3 kJ/mol)

isomer,energy
CC(=O)OC/C(F)=N\Br,0
CC(=O)O/N=C(/F)CBr,55
CC1(Br)OCC(F)=NO1,96
C=C(Br)OC/C(F)=N\O,187
C=C(Br)OCC(F)N=O,255

---

isomer,energy
O=C1C[C@@H]2C[C@H](C1)C(=O)N2,0
O=C1N[C@@H]2CC[C@H]1CC2=O,7
NC(=O)C1CC=CC(=O)C1,27
N=C1O[C@@H]2CC(=O)C[C@H]1C2,62
N=C(O)C1CC=CC(=O)C1,77
N/C(O)=C1/CC=CC(=O)C1,125

---

isomer,energy
O=C1C=CCC(B(O)O)C1,0
O=C1C[C@@H]2CC[C@H]1OB2O,2
C=CCC1CC(=O)OB1O,17
CC1CC=CC(=O)OB1O,18
OB1O[C@@]2(O)C=CC[C@@H]1C2,32
O=C1[C@H]2[C@@H](B(O)O)CC[C@@H]12,114

---

isomer,energy
B[C@@H]1CS[C@]1(F)C(C)C,0
BC(CS)C(F)=C(C)C,21
CC1(C)B[C@@H](CS)[C@H]1F,24

---

isomer,energy
C[C@@H]1C[C@](C)(N)[C@@H](O)S1,0
C[C@]1(N)C[C@H](S)C[C@H]1O,15
C[C@@H](S)C[C@](C)(N)C=O,48

---

isomer,energy
NSC1CCCSC1,0
CCCC(C=S)SN,71
C=C(CCCS)SN,81
C=CCC(CS)SN,88

---

isomer,energy
Fc1cccc(Br)c1,0
FC1=C=C(Br)C=CC1,304
C=C/C=C(/Br)C#CF,350
FC1=C2C(Br)=CC2C1,420

---

isomer,energy
C=CN(C=O)[SiH](C)CC,0
C/C=N\[Si](C)(C=O)CC,66
C=CN1[C@@H](O)[Si@@]1(C)CC,164

---

isomer,energy
C[C@@H]1C[C@H](O)P(F)C1,0
C[C@@H]1C[C@@H](F)P(O)C1,20
CC(CCF)CP=O,84
CC(C)CC(F)P=O,94
C=C(C)CC(F)PO,116

---

isomer,energy
CCCC(=N)OC(C)=O,0
CC(=O)OC(C)CC=N,21
C[C@@H]1OC(=N)C[C@@H](C)O1,40
C=COC(C)CC(N)=O,43
C[C@H](O)O[C@H](C)CC#N,46
C[C@@H]1OC(N)=C[C@@H](C)O1,64
C=CCC(=N)OC(C)O,69
C=COC(C)CC(=N)O,96
CC(C)OC(C)OC#N,116